Calculated reactions, lowest barriers found (electronic energies, gas phase; products apart; closed-shell steps only; ±0.4 kcal/mol)

From COCP(C)N

| product | barrier (kcal/mol) | reaction energy (kcal/mol) |
|---|---|---|
| C=PCOC.N | 64.4 | +34.3 |
| C.COCP=N | 90.1 | +29.8 |